[1,4] hydrogen shift, calculated barrier and reaction energy (electronic energies, gas phase; closed-shell steps only)

barrier, reaction energy in eV
CC=C=C(C)N(S)CNC>>C/C=C/C(C)=[N+](\[S-])CNC  0.88 ± 0.03  -0.84 ± 0.03
C=C1CCCC(C)N1O>>CC1=[N+]([O-])C(C)CCC1  1.26 ± 0.03  -0.25 ± 0.03
CSN/C(C)=C1/CN1>>CS/N=C(\C)[C-]1C[NH2+]1  1.45 ± 0.02  0.95 ± 0.03
N=C([O-])CC(F)F>>NC(=O)C[C-](F)F  1.47 ± 0.02  1.33 ± 0.02
C=C1N=NCC(O)=C1S>>CC1=C([S-])C(=[OH+])CN=N1  1.58 ± 0.03  0.26 ± 0.03
NCC(=O)C=S>>[NH2+]=C/C([O-])=C\S  1.81 ± 0.09  0.65 ± 0.02
CC1(C)NCC=NS1>>CC1(C)NC=CN=[SH]1  1.94 ± 0.02  1.38 ± 0.02
C=C(Cl)C1=[C-][NH+]=CC1>>C/C(Cl)=C1/[C]NC=C1  2.30 ± 0.03  -0.98 ± 0.02
NCC#CNN>>N=[NH+]/[C-]=C/CN  2.64 ± 0.02  0.70 ± 0.02
CC1(C)CN(O)C=C1CF>>CC1(C)C[N+]([O-])=CC1CF  3.00 ± 0.03  -0.15 ± 0.03
CC1(C)SCNC1=S>>CC1(C)SC=[NH+][C-]1S  3.20 ± 0.03  1.86 ± 0.02
O=C=C1CCC=NC1>>O[C]C1=CN=CCC1  3.37 ± 0.03  1.76 ± 0.02